Isomers by computed energy, kcal/mol (electronic energies, gas phase; best shapes found; from a machine-learned potential, ±0.6 kcal/mol)

CC(C)C1=COC(=S)C1  0.0
C=C(C(=O)C=S)C(C)C  14.8
C=C(C(O)=C=S)C(C)C  28.1
C=C(C(C)C)C1OC1=S  30.8

N=C1CC[C]N1O  0.0
C#CN(O)C(C)=N  9.2
C#CN(O)C(=C)N  21.4

CC1=C(CF)[C@@H](N)C[C@H]1O  0.0
C/C(C=O)=C(\CF)C(C)N  9.4
C[C@H]1[C@H](O)C[C@@H]2N[C@@]21CF  10.1
C/C=C(\CF)C(N)CC=O  10.5
C/C(=C\CF)C(O)CC=N  16.7

COC(C=N)OC  0.0
COC/C=N/OC  29.2
CO/C=C/NOC  41.6